Lowest calculated barriers found (gas phase, no zero-point energy; reactants and products apart; ±0.7 kcal/mol)

CC(=O)OP.FC1(F)CO1

| product | barrier (kcal/mol) | reaction energy (kcal/mol) |
|---|---|---|
| CC(=O)OPOC(C)(F)F | 38.5 | -62.3 |
| CC(=O)O[PH2]1CC(F)(F)O1 | 42.1 | -47.6 |
| CC(=O)OC(F)(F)COP | 48.2 | -31.5 |
| CC(=O)OPOCC(F)F | 54.5 | -49.3 |
| CC(=O)C1OC1(F)F.OP | 71.8 | +8.9 |


CC1=C/C(=C(\O)S)N=CC1

| product | barrier (kcal/mol) | reaction energy (kcal/mol) |
|---|---|---|
| CC1=CC(=C=S)N=CC1.O | 46.5 | +20.7 |
| CC1=CC(=C=O)N=CC1.S | 48.2 | +20.7 |
| CC1=CC2=N[C@@H](C1)[C@]2(O)S | 77.6 | +67.5 |
| C=C1C=C(C(O)S)N=CC1 | 97.3 | +8.1 |


C=C(O)/C(C)=C\NC

| product | barrier (kcal/mol) | reaction energy (kcal/mol) |
|---|---|---|
| C/N=C/C(C)=C(\C)O | 25.5 | -4.5 |
| CN/C=C(/C)C(C)=O | 47.9 | -17.3 |
| C#C/C(C)=C\NC.O | 82.9 | +28.6 |


C#CCC(N)O

| product | barrier (kcal/mol) | reaction energy (kcal/mol) |
|---|---|---|
| C#CCC=O.N | 41.5 | +13.5 |
| C=C=C.NC=O | 43.1 | +1.6 |
| C=C=C.N=CO | 48.6 | +12.4 |
| C#CCC=N.O | 56.9 | +14.8 |
| C#C/C=C/N.O | 60.4 | +12.4 |